Isomers by computed energy, kcal/mol (gas phase, electronic energies; best shapes found; from a machine-learned potential, ±0.6 kcal/mol)

| isomer | energy |
|---|---|
| C#C/C=C(/C)N(C)C | 0.0 |
| C#CC/C=C/N(C)C | 3.3 |
| C#CCC(=C)N(C)C | 3.4 |
| C#C/C=C/CN(C)C | 5.4 |
| C#C[C@H]1C[C@@H]1N(C)C | 11.1 |
| CN(C)C1C=C=CC1 | 38.2 |
| [CH-]=C=C1CC1[NH+](C)C | 68.0 |

| isomer | energy |
|---|---|
| CC(N)CCC(=O)O | 0.0 |
| CC1CCC(O)(O)N1 | 7.7 |
| NC1CCC(O)(O)C1 | 15.3 |
| CC(N)CC=C(O)O | 21.1 |

| isomer | energy |
|---|---|
| CC(=O)NC(N)C[Si](C)(C)C | 0.0 |
| C/C(O)=N\C(N)C[Si](C)(C)C | 12.1 |
| C=C([O-])[NH2+]C(N)C[Si](C)(C)C | 41.6 |

| isomer | energy |
|---|---|
| C=CC(=C)C([O-])F | 0.0 |
| [O-]C(F)C1=CCC1 | 10.7 |
| OC(F)C1=C[CH-]C1 | 39.6 |

| isomer | energy |
|---|---|
| C=N/N=C(\C)CO | 0.0 |
| C=N/N=C(/C)CO | 1.4 |
| C/N=N/C(C)C=O | 1.7 |
| C/N=N/C(C)=C/O | 2.5 |
| C=NN/C(C)=C/O | 9.9 |
| CC1=NN(C)C1O | 10.2 |

| isomer | energy |
|---|---|
| CC(=O)N(C)C(N)CO | 0.0 |
| COCC(N)NC(C)=O | 1.1 |
| C=C(O)NC(N)COC | 26.9 |
| COCC([NH3+])/N=C(/C)[O-] | 36.6 |